Lowest calculated barriers found (electronic energies, gas phase; relative to separate molecules; products apart, ions in contact; closed-shell steps only; machine-learned potential)

Reactant: CP(C)CS.c1ccoc1
Product: CP(C)CSC1C=CCO1
Barrier: 39.0 ± 0.7 kcal/mol
Reaction energy: -4.4 ± 0.7 kcal/mol

Reactant: CP(C)CS.c1ccoc1
Product: CP(C)CSC1C=COC1
Barrier: 44.9 ± 0.8 kcal/mol
Reaction energy: -5.3 ± 0.7 kcal/mol

Reactant: CP(C)CS.c1ccoc1
Product: CP(C)CSC1CC=CO1
Barrier: 51.3 ± 0.7 kcal/mol
Reaction energy: -5.0 ± 0.7 kcal/mol

Reactant: CP(C)CS.c1ccoc1
Product: CP(CS)CC1C=CCO1
Barrier: 65.8 ± 0.7 kcal/mol
Reaction energy: -1.9 ± 0.7 kcal/mol

Reactant: CP(C)CS.c1ccoc1
Product: C[C@H]1C=C[C@@H](P(C)CS)O1
Barrier: 80.5 ± 2.1 kcal/mol
Reaction energy: -3.7 ± 0.7 kcal/mol


Reactant: C=P.N#CCN=[N+]=[N-]
Product: N#CCN1N=NCP1
Barrier: 5.0 ± 0.6 kcal/mol
Reaction energy: -39.3 ± 0.6 kcal/mol

Reactant: C=P.N#CCN=[N+]=[N-]
Product: N#CCN1CPN=N1
Barrier: 7.5 ± 0.6 kcal/mol
Reaction energy: -35.1 ± 0.6 kcal/mol

Reactant: C=P.N#CCN=[N+]=[N-]
Product: CPN=C=CN=[N+]=[N-]
Barrier: 24.7 ± 0.6 kcal/mol
Reaction energy: -9.3 ± 0.6 kcal/mol


Reactant: NC1=CCOC1O
Product: N/C(C=O)=C/CO
Barrier: 44.9 ± 0.5 kcal/mol
Reaction energy: 6.3 ± 0.5 kcal/mol

Reactant: NC1=CCOC1O
Product: C=C[C@]1(N)O[C@H]1O
Barrier: 47.7 ± 0.5 kcal/mol
Reaction energy: 19.8 ± 0.5 kcal/mol

Reactant: NC1=CCOC1O
Product: N[C@]12CCO[C@H]1O2
Barrier: 54.9 ± 0.6 kcal/mol
Reaction energy: 11.7 ± 0.5 kcal/mol

Reactant: NC1=CCOC1O
Product: Nc1ccoc1.O
Barrier: 66.3 ± 0.5 kcal/mol
Reaction energy: 4.8 ± 0.5 kcal/mol


Reactant: [N-]=[N+]=NCc1cccs1
Product: C=C1SC=CC1N=[N+]=[N-]
Barrier: 33.5 ± 0.6 kcal/mol
Reaction energy: 18.7 ± 0.6 kcal/mol

Reactant: [N-]=[N+]=NCc1cccs1
Product: N#N.N=Cc1cccs1
Barrier: 39.8 ± 2.1 kcal/mol
Reaction energy: -54.2 ± 0.6 kcal/mol

Reactant: [N-]=[N+]=NCc1cccs1
Product: C=Nc1cccs1.N#N
Barrier: 40.7 ± 2.1 kcal/mol
Reaction energy: -43.9 ± 0.6 kcal/mol

Reactant: [N-]=[N+]=NCc1cccs1
Product: N=N/N=C\c1cccs1
Barrier: 62.3 ± 0.7 kcal/mol
Reaction energy: 8.1 ± 0.7 kcal/mol

Reactant: [N-]=[N+]=NCc1cccs1
Product: C=C1C=CC(N=[N+]=[N-])S1
Barrier: 91.2 ± 2.1 kcal/mol
Reaction energy: 14.0 ± 0.6 kcal/mol


Reactant: C=C/C=C/OC.CC(=O)CCS
Product: C/C=C\[C@H](OC)[C@H](CS)C(C)=O
Barrier: 46.6 ± 0.8 kcal/mol
Reaction energy: -15.8 ± 0.8 kcal/mol


Reactant: C=C(C=N)NC.C=NC(F)CF
Product: C=C(NC)C(N)C/N=C(\F)CF
Barrier: 39.3 ± 0.9 kcal/mol
Reaction energy: -20.4 ± 0.8 kcal/mol

Reactant: C=C(C=N)NC.C=NC(F)CF
Product: CN/C(C)=C/N/C=N/C(F)CF
Barrier: 53.5 ± 0.8 kcal/mol
Reaction energy: -25.0 ± 0.8 kcal/mol

Reactant: C=C(C=N)NC.C=NC(F)CF
Product: C=N[C@H](F)[C@@H](F)C/C(=C\N)NC
Barrier: 56.2 ± 0.8 kcal/mol
Reaction energy: -16.8 ± 0.8 kcal/mol

Reactant: C=C(C=N)NC.C=NC(F)CF
Product: CNC(=C=N)CN(C)C(F)CF
Barrier: 60.9 ± 0.9 kcal/mol
Reaction energy: 4.6 ± 0.8 kcal/mol


Reactant: CC(/C=C/CN)NS
Product: C/C=C/CCN.N=S
Barrier: 45.2 ± 0.6 kcal/mol
Reaction energy: 33.0 ± 2.1 kcal/mol

Reactant: CC(/C=C/CN)NS
Product: C[C@H]1C[C@@H](CN)SN1
Barrier: 69.7 ± 0.6 kcal/mol
Reaction energy: -21.3 ± 0.6 kcal/mol

Reactant: CC(/C=C/CN)NS
Product: C[C@H](NS)[C@H]1C[C@@H]1N
Barrier: 73.1 ± 0.6 kcal/mol
Reaction energy: 6.6 ± 0.6 kcal/mol

Reactant: CC(/C=C/CN)NS
Product: C=C/C=C(\C)NS.N
Barrier: 77.9 ± 0.6 kcal/mol
Reaction energy: 5.9 ± 0.6 kcal/mol

Reactant: CC(/C=C/CN)NS
Product: C=CC(C)NS.C=N
Barrier: 80.1 ± 2.1 kcal/mol
Reaction energy: 22.5 ± 0.6 kcal/mol


Reactant: CCOCCCCl
Product: C=CCOCC.Cl
Barrier: 62.7 ± 0.5 kcal/mol
Reaction energy: 21.1 ± 0.5 kcal/mol

Reactant: CCOCCCCl
Product: C=C.C=[O+]CC.[Cl-]
Barrier: 68.7 ± 0.5 kcal/mol
Reaction energy: 65.9 ± 0.5 kcal/mol

Reactant: CCOCCCCl
Product: C=CCCl.CCO
Barrier: 70.1 ± 0.5 kcal/mol
Reaction energy: 18.8 ± 0.5 kcal/mol

Reactant: CCOCCCCl
Product: C=C.OCCCCl
Barrier: 71.5 ± 0.5 kcal/mol
Reaction energy: 19.3 ± 0.5 kcal/mol

Reactant: CCOCCCCl
Product: C=COCCC.Cl
Barrier: 72.9 ± 0.5 kcal/mol
Reaction energy: 15.9 ± 0.5 kcal/mol

Reactant: CCOCCCCl
Product: CCOCC(C)Cl
Barrier: 73.6 ± 0.5 kcal/mol
Reaction energy: -0.4 ± 0.5 kcal/mol

Reactant: CCOCCCCl
Product: CC.O=CCCCl
Barrier: 89.1 ± 2.1 kcal/mol
Reaction energy: 5.3 ± 0.5 kcal/mol

Reactant: CCOCCCCl
Product: CC=O.CCCCl
Barrier: 90.4 ± 2.1 kcal/mol
Reaction energy: 4.1 ± 0.5 kcal/mol